Partners for O=C1C=C(c2ccncc2)C(=O)O1: lowest calculated barriers found (gas phase, no zero-point energy; relative to separate molecules; ±0.05 eV)

| partner | products | barrier (eV) | reaction energy (eV) |
|---|---|---|---|
| ozone | O=C1OC(=O)[C@]2(c3ccncc3)OOO[C@H]12 | 0.29 | -1.82 |
| cyclopentadiene | O=C1OC(=O)[C@@]2(c3ccncc3)[C@H]3C=C[C@H](C3)[C@@H]12 | 0.34 | -1.12 |
| hydrogen bromide | O=C1OC(O)(Br)C=C1c1ccncc1 | 0.83 | -0.01 |
| formonitrile oxide | O=C1C=C([C@]23C=CN=C[C@H]2ON=C3)C(=O)O1 | 1.07 | -0.31 |
| ammonia | NC(=O)/C=C(\C(=O)O)c1ccncc1 | 1.17 | -0.40 |
| hydroxylamine | NOC1(O)C=C(c2ccncc2)C(=O)O1 | 1.73 | -0.37 |